Calculated start, saddle point and product (gas phase, no zero-point energy; machine-learned potential, ±2 kJ/mol)

O=CC#CC#CBr → O=C=C=C=C=CBr ([1,5] hydrogen shift)

Reactant (Å):
Br -0.19 2.89 -3.59
C -0.11 1.77 -2.20
C -0.05 1.01 -1.26
C 0.02 0.15 -0.20
C 0.10 -0.62 0.74
C 0.13 -1.52 1.86
O 1.15 -2.03 2.28
H -0.85 -1.72 2.32

Transition state (Å), 279 kJ/mol above it:
Br -1.92 1.62 -1.64
C -0.43 0.84 -0.97
C 0.85 0.72 -1.10
C 1.57 -0.04 -0.29
C 1.37 -0.80 0.70
C 0.01 -0.92 1.13
O -0.67 -1.44 1.93
H -0.59 -0.06 0.18

Product (Å), at -25 kJ/mol:
Br -0.63 2.23 -2.67
C -1.32 1.21 -1.24
C -0.56 0.46 -0.48
C 0.23 -0.24 0.23
C 1.03 -0.94 0.95
C 1.62 -1.71 1.78
O 2.22 -2.40 2.52
H -2.39 1.31 -1.14

Bond lengths, start to saddle to product (Å; atoms in order): C6–H8 1.10, 1.41, 5.81; C2–H8 5.76, 1.47, 1.08